Calculated relative energies of isomers, eV (electronic energies, gas phase; best shapes found; ±0.03 eV)

C/C(COCN)=C(/N)C=P  0.00
C=C(COCN)C(=N)CP  0.04
C=C(COCN)/C(N)=C\P  0.06
C=C(COCN)C1(N)CP1  0.22

CN=C=CC/C=N/C  0.00
CN=C=CC/C=N\C  0.14
C#CN(C)N(C)C=C  1.87

N[C@H]1N=C(F)[C@H](CF)[SiH2]1  0.00
NC1NC(F)=C(CF)[SiH2]1  0.11
N=C[SiH2]/C(CF)=C(\N)F  0.54
[NH3+]C1[N-]C(F)=C(CF)[SiH2]1  1.43

C/C(Br)=N/C=N/N  0.00
C/C(Br)=N\C=N\N  0.21
CC1(Br)N=CN1N  0.79
C[C@]1(Br)N[C@H]2NN21  1.32